[3+2] cycloaddition, calculated reaction energy (electronic energies, gas phase; relative to separate molecules; machine-learned potential)

(reaction energy; kJ/mol)
C=[N+](C)[O-].N#CCC1CO1>>CN1CN=C(CC2CO2)O1  -100 ± 3
C#[N+][O-].Nc1ccc(C2CO2)cc1>>NC1=CC=C([C@H]2CO2)[C@@H]2C=NO[C@H]12  -73 ± 4
C#CC1CO1.C=[N+](C)[O-]>>CN1CC(C2CO2)=CO1  -201 ± 3
N#Cc1ccc(C2CO2)cc1.O=[O+][O-]>>N#CC1=C[C@H]2OOO[C@@]2([C@H]2CO2)C=C1  -83 ± 4
C#[N+][O-].O=CC1CO1>>C1=NO[C@H]([C@H]2CO2)O1  -147 ± 2
CC#CC1CO1.O=[O+][O-]>>CC1=C(C2CO2)OOO1  -270 ± 2
Cc1ccc(C2CO2)cc1.O=[O+][O-]>>CC1=C[C@H]2OOO[C@@]2([C@H]2CO2)C=C1  -96 ± 2
C=[N+]=[N-].N#CC1CO1>>C1N=NC(C2CO2)=N1  -120 ± 2
C#[N+][O-].N#CCC1CO1>>c1noc(CC2CO2)n1  -224 ± 3
C=[N+]=[N-].Fc1ccc(C2CO2)cc1>>FC1=C[C@H]2N=NC[C@@]2([C@H]2CO2)C=C1  -13 ± 4
C=[N+]=[N-].Fc1ccc(C2CO2)cc1>>F[C@]12C=CC([C@@H]3CO3)=C[C@H]1N=NC2  -22 ± 4
C=[N+]=[N-].Fc1ccc(C2CO2)cc1>>FC1=C[C@H]2CN=N[C@@]2([C@H]2CO2)C=C1  -11 ± 4